Lowest calculated barriers found (gas phase, no zero-point energy; products apart; closed-shell steps only; from a machine-learned potential, ±2 kJ/mol)

# CC1=CC(=O)CCN1
- CC1=CC(O)=CCN1: Ea = 274 kJ/mol, energy change 68 kJ/mol  ([1,3] hydrogen shift)
- C=N/C(C)=C\C(=C)O: Ea = 318 kJ/mol, energy change 126 kJ/mol
- C=C1C=C([O-])CC[NH2+]1: Ea = 337 kJ/mol, energy change 200 kJ/mol  ([1,3] hydrogen shift)
- CC1=[NH+]CC=C([O-])C1: Ea = 346 kJ/mol, energy change 185 kJ/mol  (hydrogen shift)
- C=C1C=C(O)CCN1: Ea = 369 kJ/mol, energy change 65 kJ/mol  ([1,5] hydrogen shift)
- C=N/C(C)=C\C(C)=O: Ea = 439 kJ/mol, energy change 110 kJ/mol

# C=CC(C)OC=N
- C/C=C/CNC=O: Ea = 159 kJ/mol, energy change -65 kJ/mol  ([3,3] sigmatropic shift)
- C=CC=C.NC=O: Ea = 196 kJ/mol, energy change 9 kJ/mol  (loss of butadiene)
- C/C=C/C.N=C=O: Ea = 208 kJ/mol, energy change -40 kJ/mol  (loss of isocyanic acid)
- C/C=C\C.N=C=O: Ea = 219 kJ/mol, energy change -35 kJ/mol  (loss of isocyanic acid)
- C[C@H]1C[C@@H]1NC=O: Ea = 234 kJ/mol, energy change -37 kJ/mol
- C=C=CC.NC=O: Ea = 245 kJ/mol, energy change 63 kJ/mol
- C/C=C/COC=N: Ea = 256 kJ/mol, energy change 1 kJ/mol  ([1,3] shift of a group)
- C=CC=C.N=CO: Ea = 259 kJ/mol, energy change 54 kJ/mol  (loss of butadiene)
- C[C@H]1N=CO[C@@H]1C: Ea = 312 kJ/mol, energy change -76 kJ/mol

# CC1=C(CCN)C(N)O1
- CC(=O)/C(=C/N)CCN: Ea = 26 kJ/mol, energy change -110 kJ/mol  (ring opening)
- C=CC1=C(C)OC1N.N: Ea = 298 kJ/mol, energy change 46 kJ/mol  (loss of ammonia)